Computed barriers for different R in [R]C(Br)C[O-] (dissociation) (gas phase, electronic energies; products in contact; lowest routes found; machine-learned potential)

R = 4-cyanophenyl: N#Cc1ccc(C(Br)C[O-])cc1 → C=O.N#Cc1ccc([CH-]Br)cc1

| R | barrier (kJ/mol) | reaction energy (kJ/mol) |
|---|---|---|
| nitro | 27 ± 2 | 12 ± 2 |
| carboxy | 45 ± 2 | 36 ± 2 |
| methoxycarbonyl | 48 ± 2 | 43 ± 2 |
| 4-cyanophenyl | 51 ± 4 | 44 ± 4 |
| acetyl | 55 ± 2 | 43 ± 2 |
| 4-pyridyl | 55 ± 3 | 54 ± 3 |
| formyl | 58 ± 2 | 33 ± 2 |
| methylsulfonyl | 65 ± 2 | 57 ± 2 |
| ethynyl | 66 ± 2 | 62 ± 2 |